Computed reactions, easiest found (gas phase, no zero-point energy; reactants and products apart; closed-shell steps only)

Start: C=N/C(Cl)=C\F.O=C1CNC1S
* F[C@H]1C(Cl)=NCO[C@]12CN[C@@H]2S, activation energy 23 ± 1 kcal/mol   energy change -37 ± 1 kcal/mol
* F[C@H]1C(Cl)=NCO[C@]12CN[C@H]2S, activation energy 24 ± 1 kcal/mol   energy change -36 ± 1 kcal/mol
* O=C1CNC1SCN/C(Cl)=C\F, activation energy 26 ± 1 kcal/mol   energy change -24 ± 1 kcal/mol
* F[C@H]1O[C@@]2(CN=C1Cl)CN[C@@H]2S, activation energy 28 ± 1 kcal/mol   energy change -39 ± 1 kcal/mol
* CN/C(Cl)=C\F.O=C1CN=C1S, activation energy 29 ± 1 kcal/mol   energy change -9 ± 1 kcal/mol
* C/N=C(/Cl)[C@H](F)S[C@@H]1NCC1=O, activation energy 34 ± 1 kcal/mol   energy change -28 ± 1 kcal/mol

---

Start: C=CC(Cl)=C=C=O
* O=C=C1CC=C1Cl, activation energy 40 ± 1 kcal/mol   energy change 2 ± 1 kcal/mol
* ClC1=CCOC#C1, activation energy 66 ± 1 kcal/mol   energy change 60 ± 1 kcal/mol
* C#C.O=CC#CCl, activation energy 84 ± 1 kcal/mol   energy change 56 ± 1 kcal/mol

---

Start: C#C/C(C)=C(\N)CN=O
* C=C=C(C)C(=N)CN=O, activation energy 45 ± 1 kcal/mol   energy change -1 ± 1 kcal/mol
* C=C=C(C)/C(N)=C/N=O, activation energy 66 ± 1 kcal/mol   energy change -11 ± 1 kcal/mol
* C#CC(C)/C(N)=C/N=O, activation energy 70 ± 1 kcal/mol   energy change -6 ± 1 kcal/mol

---

Start: O=C(F)CC=S.O=C1N2CC12Br
* O=C(O/C(F)=C\C=S)C1(Br)CN1, activation energy 32 ± 1 kcal/mol   energy change -25 ± 1 kcal/mol

---

Start: C[C@]12OC[C@H]1S2.N/C=C\C=C=O
* C[C@]12OC[C@H]1[C@@H](N)C=CC(=O)S2, activation energy 49 ± 2 kcal/mol   energy change -46 ± 1 kcal/mol
* NC/C=C\C(=O)C[C@]12OC[C@H]1S2, activation energy 56 ± 1 kcal/mol   energy change -19 ± 1 kcal/mol

---

Start: CC1=CC(=O)CS1
* CC(=S)/C=C1\CO1, activation energy 61 ± 1 kcal/mol   energy change 53 ± 1 kcal/mol
* CC1=[S+]C=C([O-])C1, activation energy 65 ± 1 kcal/mol   energy change 33 ± 1 kcal/mol
* Cc1cc(O)cs1, activation energy 66 ± 1 kcal/mol   energy change 3 ± 1 kcal/mol
* CC1=C=C(O)CS1, activation energy 76 ± 1 kcal/mol   energy change 55 ± 1 kcal/mol
* C=C1C=C(O)CS1, activation energy 98 ± 1 kcal/mol   energy change 15 ± 1 kcal/mol

---

Start: CN/C=C/S[C@H]1O[Si@H]1O
* C/[NH+]=C\CS[C@H]1O[Si@H]1[O-], activation energy 28 ± 1 kcal/mol   energy change 21 ± 1 kcal/mol
* CN[C@H]1CS[C@H]2O[Si@H]2O1, activation energy 32 ± 1 kcal/mol   energy change -8 ± 1 kcal/mol
* CNC/C=[S+]/[C@H]1O[Si@H]1[O-], activation energy 54 ± 1 kcal/mol   energy change 39 ± 1 kcal/mol

---

Start: NCC1=C(N)C1
* C=C([C]N)CN, activation energy 35 ± 1 kcal/mol   energy change 2 ± 1 kcal/mol
* C=C1CC1=N.N, activation energy 41 ± 1 kcal/mol   energy change 12 ± 1 kcal/mol
* C=C=C(N)CN, activation energy 57 ± 1 kcal/mol   energy change -18 ± 1 kcal/mol
* N=C1C/C1=C/N.[H][H], activation energy 62 ± 1 kcal/mol   energy change 24 ± 1 kcal/mol
* C=C1C=C1N.N, activation energy 72 ± 1 kcal/mol   energy change 14 ± 1 kcal/mol
* C=C(C=N)CN, activation energy 74 ± 1 kcal/mol   energy change -34 ± 1 kcal/mol
* CC(=C=N)CN, activation energy 75 ± 1 kcal/mol   energy change -25 ± 1 kcal/mol
* N=C1C=C1CN.[H][H], activation energy 78 ± 1 kcal/mol   energy change 32 ± 1 kcal/mol
* C/C(N)=C1/CN1, activation energy 83 ± 1 kcal/mol   energy change -10 ± 1 kcal/mol

---

Start: C1=NC23C=[PH]2N3S1.CC12OCN1S2
* C1=NC2=CPN2S1.CC1=[N+]([S-])CO1, activation energy 9 ± 1 kcal/mol   energy change -6 ± 1 kcal/mol

---

Start: N#C/N=C/Cl.NCCC(N)O
* N#CN[C@H](Cl)O[C@H](N)CCN, activation energy 36 ± 1 kcal/mol   energy change -14 ± 1 kcal/mol
* N=C(/N=C/Cl)NC(O)CCN, activation energy 51 ± 1 kcal/mol   energy change -23 ± 1 kcal/mol

---

Start: O=C1C/C(=N/P)S1
* C=C=O.PN=C=S, activation energy 46 ± 1 kcal/mol   energy change 18 ± 1 kcal/mol
* O=C=CC(=S)NP, activation energy 63 ± 1 kcal/mol   energy change 3 ± 1 kcal/mol

---

Start: C#CC(C)OC#CC
* CC=C=CC(C)=C=O, activation energy 20 ± 1 kcal/mol   energy change -43 ± 1 kcal/mol
* C#CC=C.CC=C=O, activation energy 31 ± 1 kcal/mol   energy change -15 ± 1 kcal/mol